Calculated reaction path (gas phase, electronic energies; from a machine-learned potential, ±0.6 kcal/mol)

C=C(C)C(C)(P)CO → C=O.CC(C)=C(C)P (loss of formaldehyde)

Start (Å)
C 0.27 -2.07 -0.49
C 0.51 -0.76 -0.58
C 1.25 -0.20 -1.77
C 0.04 0.23 0.47
C -0.43 -0.44 1.76
P 1.46 1.35 0.95
C -1.12 1.05 -0.12
O -2.24 0.25 -0.45
H -0.24 -2.51 0.35
H 0.60 -2.74 -1.28
H 2.23 0.18 -1.47
H 0.71 0.62 -2.23
H 1.41 -0.98 -2.51
H -1.30 -1.07 1.58
H 0.36 -1.05 2.20
H -0.72 0.31 2.49
H 1.43 2.22 -0.16
H 0.69 2.22 1.76
H -0.78 1.62 -0.99
H -1.47 1.77 0.63
H -1.92 -0.49 -0.98

Saddle point (Å), 42.4 kcal/mol above the start
C -0.27 -1.81 -0.67
C 0.56 -0.68 -0.50
C 1.40 -0.21 -1.64
C 0.28 0.20 0.57
C -0.30 -0.39 1.85
P 1.45 1.58 0.90
C -1.30 0.91 -0.24
O -2.12 -0.01 -0.61
H -0.55 -2.37 0.21
H -0.08 -2.43 -1.54
H 2.41 0.05 -1.30
H 0.97 0.69 -2.10
H 1.48 -0.97 -2.41
H -1.26 -0.87 1.66
H 0.38 -1.13 2.28
H -0.45 0.39 2.59
H 1.30 2.28 -0.32
H 0.52 2.39 1.59
H -0.85 1.55 -1.01
H -1.56 1.45 0.68
H -1.31 -1.11 -0.84

Product (Å), 14.8 kcal/mol from the start
C -0.15 -1.89 -0.68
C 0.61 -0.62 -0.42
C 1.36 -0.11 -1.62
C 0.60 0.04 0.75
C -0.08 -0.44 2.00
P 1.54 1.60 0.97
C -1.92 1.17 -0.64
O -2.72 0.31 -0.91
H -0.76 -2.20 0.15
H 0.54 -2.69 -0.93
H 2.10 0.65 -1.37
H 0.67 0.31 -2.36
H 1.88 -0.93 -2.11
H -0.98 0.15 2.22
H -0.37 -1.49 1.95
H 0.58 -0.32 2.87
H 0.98 2.36 -0.08
H 0.68 2.16 1.95
H -1.23 1.58 -1.39
H -1.84 1.60 0.37
H -0.80 -1.74 -1.54

Changing bonds at start, saddle and product (Å; atoms numbered as listed): C4–C7 1.54, 1.91, 3.09; O8–H21 0.96, 1.38, 2.88; C1–H21 2.74, 1.26, 1.09